Partners for CN(C)/C=C/O: lowest computed barriers found (electronic energies, gas phase; relative to separate molecules; machine-learned potential, ±0.6 kcal/mol)

barrier and reaction energy in kcal/mol
methylenetrimethylphosphorane → CN(C)/C=C/OP(C)(C)(C)C   -5.9   -24.4
hydrogen cyanide → CN(C)C(C=N)C=O   20.8   -14.7
2-methoxybutadiene → C=C[C@@](C)(OC)[C@@H](C=O)N(C)C   23.8   -21.1
phosphine → CN(C)C(P)CO   35.4   -21.3
methanol → COC(CO)N(C)C   37.6   -19.1